Calculated reaction energies (gas phase, no zero-point energy; reactants and products apart; closed-shell steps only; from a machine-learned potential)

Reactions of C=C(O)C#CNN

| product | reaction energy (kcal/mol) | kind |
|---|---|---|
| CC(=O)C#CNN | -12.4 ± 0.5 | [1,3] hydrogen shift |
| CC(O)=C=C=NN | -8.4 ± 0.5 | [1,5] hydrogen shift |
| CC(O)=C=[C-][NH+]=N | 22.0 ± 0.5 | [1,6] hydrogen shift |
| C#CC#CNN.O | 26.3 ± 0.5 | loss of water |

Reactions of CC(=S)C(C)(N)C(=O)CO

| product | reaction energy (kcal/mol) | kind |
|---|---|---|
| C[C@]1(N)C(=O)CO[C@@]1(C)S | -8.3 ± 0.7 |  |
| C=C1S[C@@](O)(CO)[C@@]1(C)N | 4.5 ± 0.7 |  |
| C[C@@H]1S[C@H](O)C(=O)[C@]1(C)N | -14.1 ± 0.7 |  |
| [CH2-]C([NH3+])(C(=O)CO)C(C)=S | 62.2 ± 0.7 | [1,3] hydrogen shift |
| CC(=S)C(C)(N)/C(O)=C\O | 10.3 ± 0.7 | [1,3] hydrogen shift |

Reactions of C=NC(=O)C=N.CCCC1CO1

| product | reaction energy (kcal/mol) | kind |
|---|---|---|
| CCCC1(C/N=C(\O)C=N)CO1 | -28.3 ± 0.8 | addition |
| N=C/C(O)=N/CCCCC1CO1 | -18.2 ± 0.8 | addition |
| CCCC1(O/C(C=N)=N\C)CO1 | -13.3 ± 0.8 | addition |

Reactions of CC1(N)SC1=O

| product | reaction energy (kcal/mol) | kind |
|---|---|---|
| CC(=O)C(N)=S | -18.5 ± 0.4 |  |

Reactions of Br/C=C/C1=CC1.C=C1C(C)N1C

| product | reaction energy (kcal/mol) | kind |
|---|---|---|
| C[C@@H]1N(C)[C@]12C[C@@H](Br)C=C1C[C@H]12 | -52.9 ± 0.8 | [4+2] cycloaddition |
| C[C@@H]1N(C)[C@]12C[C@H](Br)C=C1C[C@@H]12 | -53.6 ± 0.8 | [4+2] cycloaddition |
| C=C1N(C)[C@@]1(C)[C@H]1C/C1=C/CBr | -40.0 ± 0.8 | addition |

Reactions of N[C@@H]1C[C@@H](Cl)[C@]1(N)S

| product | reaction energy (kcal/mol) | kind |
|---|---|---|
| N[C@@H]1C[C@@H](Cl)[C@]1([NH3+])[S-] | 15.6 ± 0.6 | [1,3] hydrogen shift |
| NC(=S)C(N)CCCl | -20.2 ± 0.6 |  |

Reactions of CCC([SiH3])(CC)C(C)C

| product | reaction energy (kcal/mol) | kind |
|---|---|---|
| CC[SiH2]C(CC)C(C)C | -9.6 ± 0.6 |  |
| CCC(CC[SiH3])C(C)C | -3.6 ± 0.6 |  |

Reactions of NN1C=CC1Br.PC1=C(Cl)P(S)N1

| product | reaction energy (kcal/mol) | kind |
|---|---|---|
| N/N=C/C=C\Br.PC12NP1(S)=C2Cl | -24.1 ± 0.9 |  |
| PC12NP1(S)=C2Cl.[NH3+]N1C=C[C-]1Br | 61.0 ± 0.9 |  |

Reactions of C[C@@H]1/C(=N\O)[C@H]1F

| product | reaction energy (kcal/mol) | kind |
|---|---|---|
| CC/C(=C/F)N=O | -9.0 ± 0.5 |  |

Reactions of C/C=C(ON)/C(F)=C/N

| product | reaction energy (kcal/mol) | kind |
|---|---|---|
| C[C@@H]1C(ON)=C(F)[C@H]1N | 10.6 ± 0.6 | ring closure (ring of 4) |
| CC=C=C(F)CN.N=O | 45.3 ± 0.6 |  |
| CC/C(ON)=C(/F)C=N | 0.1 ± 0.6 | [1,5] hydrogen shift |

Reactions of C=C1CS[C@@H](N)[C@]1(F)Br

| product | reaction energy (kcal/mol) | kind |
|---|---|---|
| C=C1C[NH2+][C@H]([S-])[C@]1(F)Br | 28.6 ± 0.7 | [3,3] sigmatropic shift |
| Br.C=C1CSC(N)=C1F | 12.5 ± 0.6 | loss of hydrogen bromide |
| C=C(CS)C(F)(Br)C=N | 16.9 ± 0.6 |  |
| C/C(CSC=N)=C(\F)Br | 13.6 ± 0.6 |  |
| C=C(C)C(F)(Br)C(N)=S | 0.1 ± 0.6 |  |
| C=C(CSC=N)C(F)Br | 14.4 ± 0.6 |  |

Reactions of C/C=C1\CCC(C)P1C

| product | reaction energy (kcal/mol) | kind |
|---|---|---|
| C=CCC/C(CC)=P/C | 24.2 ± 0.6 |  |